Isomers by computed energy, kcal/mol (gas phase, no zero-point energy; best shapes found; machine-learned potential, ±0.6 kcal/mol)

| isomer | energy |
|---|---|
| O=C1[C@H](F)NC[C@@H]1O | 0.0 |
| OCC1(F)C=NCO1 | 4.2 |
| O=C1COCNC1F | 7.2 |
| O/C=C1\OCNC1F | 13.4 |
| C=NC(F)C(=O)CO | 15.5 |
| C=N/C(F)=C(\O)CO | 20.7 |
| C=NC(F)/C(O)=C\O | 21.7 |

| isomer | energy |
|---|---|
| COC(=O)CCF | 0.0 |
| COCCC(=O)F | 5.8 |
| OC1(F)CCOC1 | 7.8 |
| COC/C=C(/O)F | 30.3 |